Computed reactions, easiest found (gas phase, no zero-point energy; reactants and products apart)

Start: C=CC/N=C\C.O/N=C\NO
1. C/C=N\C=C/CC(NO)NO; Ea = 36.7 ± 0.8 kcal/mol   energy change -19.4 ± 0.8 kcal/mol  (addition)
2. C/C=N\CCCC(N=O)NO; Ea = 40.4 ± 0.8 kcal/mol   energy change -11.6 ± 0.8 kcal/mol  (addition)
3. C=C/C=N/C(C)N(O)CNO; Ea = 41.2 ± 0.8 kcal/mol   energy change -15.7 ± 0.8 kcal/mol  (addition)
4. C/C=N\C=C/CN(O)CNO; Ea = 45.2 ± 0.8 kcal/mol   energy change -14.4 ± 0.8 kcal/mol  (addition)
5. C/C=N\CC(C)O/N=C\NO; Ea = 46.3 ± 0.8 kcal/mol   energy change -22.8 ± 0.8 kcal/mol  (addition)
6. C/C=N\CC(C)N(O)/C=N\O; Ea = 48.4 ± 0.8 kcal/mol   energy change -27.4 ± 0.8 kcal/mol  (addition)

* * *

Start: C=NC1=CCCCO1
1. C=C.C=CC(=O)N=C; Ea = 52.3 ± 0.6 kcal/mol   energy change 26.2 ± 0.6 kcal/mol  (retro-[4+2] cycloaddition)
2. C=N[C-]1CCCC=[O+]1; Ea = 58.4 ± 0.6 kcal/mol   energy change 43.2 ± 2.1 kcal/mol  (hydrogen shift)
3. [CH]/N=C1\CCCCO1; Ea = 62.4 ± 0.6 kcal/mol   energy change 35.4 ± 0.6 kcal/mol  ([1,4] hydrogen shift)
4. C=CCCC(=O)N=C; Ea = 68.7 ± 0.6 kcal/mol   energy change 0.7 ± 0.6 kcal/mol
5. C/N=C1/C=CCCO1; Ea = 76.3 ± 0.6 kcal/mol   energy change -6.6 ± 0.6 kcal/mol  ([1,5] hydrogen shift)
6. C/N=C1\OC[C@@H]2C[C@H]12; Ea = 97.7 ± 0.6 kcal/mol   energy change 2.6 ± 0.6 kcal/mol
7. C=N/C=C/CCC=O; Ea = 99.0 ± 0.6 kcal/mol   energy change 9.4 ± 0.6 kcal/mol